Calculated reactions (gas phase, no zero-point energy; relative to separate molecules; closed-shell steps only; machine-learned potential)

**O=CC1OOC1=O**
1. O=C=O.O=CC=O; Ea = 101 ± 8 kJ/mol
2. O=C=COOC=O; Ea = 254 ± 1 kJ/mol
3. O=C1OO/C1=C/O; Ea = 262 ± 1 kJ/mol
4. O=COC1=COO1; Ea = 264 ± 1 kJ/mol

* * *

**CCN(C)[SiH](C)C[SiH3]**
1. C=[Si](C)N(C)CC.[SiH4]; Ea = 252 ± 2 kJ/mol
2. C=C.CN[SiH](C)C[SiH3]; Ea = 307 ± 2 kJ/mol
3. C=[SiH2].CCN(C)[SiH2]C; Ea = 309 ± 2 kJ/mol
4. CCN(C)[SiH2]C[SiH2]C; Ea = 313 ± 2 kJ/mol
5. CCN1C[SiH2]C[SiH]1C.[H][H]; Ea = 350 ± 2 kJ/mol
6. CC[N+](C)([SiH-]C)[SiH2]C; Ea = 351 ± 2 kJ/mol
7. C=[SiH]N(C)CC.C[SiH3]; Ea = 369 ± 2 kJ/mol

* * *

**C1=NOC[SiH2]1.OCC(O)(O)Cl**
1. OC[C@](O)(Cl)O[Si@H]1C=NOC1.[H][H]; Ea = 156 ± 3 kJ/mol

* * *

**C=C(OC1CC1)C(=O)SCN**
1. C=C(OC1CC1)C(O)=S.C=N; Ea = 130 ± 3 kJ/mol
2. C=CCOC(=C)C(=O)SCN; Ea = 327 ± 3 kJ/mol
3. C#CC(=O)SCN.OC1CC1; Ea = 337 ± 3 kJ/mol

* * *

**C/N=C(/SC)C1CC(=O)CN1**
1. C=C(NCC=O)/C(=N\C)SC; Ea = 293 ± 3 kJ/mol
2. C=N/C(=C\NCC(C)=O)SC; Ea = 311 ± 9 kJ/mol
3. C/N=C(/SC)C1CC(O)=CN1; Ea = 338 ± 3 kJ/mol

* * *

**OC/C=C(/CF)C1(O)CN1F**
1. C=NC(=O)/C(=C\CO)CF.F; Ea = 96 ± 3 kJ/mol
2. C=NC(O)(F)/C(=C\CO)CF; Ea = 140 ± 3 kJ/mol
3. F.OC/C=C(/CF)C1(O)C=N1; Ea = 210 ± 3 kJ/mol

* * *

**C1OC12CP2.[O-]c1c[n+]#co1**
1. C=O.O=C1C=N/C(=C2/CP2)O1; Ea = 49 ± 4 kJ/mol

* * *

**CC=C=CC(S)C(F)=C=CC**
1. CC=C=C(F)[C@H]1S[C@H]1/C=C\C; Ea = 149 ± 3 kJ/mol
2. C/C=C1/C(=C/C)C=C(S)C1F; Ea = 306 ± 3 kJ/mol

* * *

**C=C(S)C(N)=O.CNC(C)C#N**
1. CNC(C)C(=N)CC(=S)C(N)=O; Ea = 80 ± 4 kJ/mol
2. C/C(S)=C(/N)[O-].C/[NH+]=C(\C)C#N; Ea = 130 ± 4 kJ/mol
3. C=C(S)C(N)(O)N=C=C(C)NC; Ea = 197 ± 4 kJ/mol

* * *

**CC(C)(C)[S+]1CC1C(F)F**
1. CC(C)(C)[S+]1CCC1(F)F; Ea = 241 ± 3 kJ/mol
2. CC(C)(C)[S+]1CC(F)C1F; Ea = 244 ± 3 kJ/mol

* * *

**O=CC12[BH-]3C(=O)C1(Br)[S+]32**
1. O=CC1=C(Br)C(=O)BS1; Ea = 42 ± 3 kJ/mol
2. O=CC1=C(Br)S[BH-]1C#[O+]; Ea = 110 ± 3 kJ/mol
3. O=C1[BH-]2OC=C3[S+]2C13Br; Ea = 139 ± 3 kJ/mol
4. O=C=CC1(Br)SBC1=O; Ea = 205 ± 3 kJ/mol

* * *

**C1CON2CC2C1**
1. O=CCCC1CN1; Ea = 219 ± 9 kJ/mol